Isomers by computed energy, kcal/mol (electronic energies, gas phase; best shapes found; machine-learned potential, ±0.5 kcal/mol)

isomer,energy
CC1CCCCB1O,0.0
CC1(BO)CCCC1,13.5
C=CCC(C)B(C)O,18.1

isomer,energy
C/C(F)=C(\F)SS,0.0
FCCC(F)=S=S,5.9
F[C@H]1C[C@@]1(F)SS,11.0